Easiest reactions found, calculated (gas phase, electronic energies; products apart; machine-learned potential, ±1.7 kJ/mol)

reaction, reaction energy, barrier (kJ/mol)
CCC/C(C)=C(/O)C(C)=O -> CCC[C@@]1(C)C(=O)[C@]1(C)O | +141 | 175
CCC/C(C)=C(/O)C(C)=O -> C=C.C=C(C)C(O)C(C)=O | +130 | 275
CCC/C(C)=C(/O)C(C)=O -> C=C=O.CCC/C(C)=C/O | +142 | 349